Lowest calculated barriers found (gas phase, no zero-point energy; reactants and products apart; closed-shell steps only)

reaction, barrier, reaction energy (kcal/mol)
N#CC1(C=O)C=C[C]O1 -> N#C/C(C=O)=C/C=C=O | 3.0 ± 0.6 | -55.8 ± 0.6
CC1SC(Br)=C1Br -> C/C=C(\Br)C(=S)Br | 24.7 ± 0.5 | -2.6 ± 0.5
[O-]c1c[nH+]sc1Cl -> N=CC(=O)C(=S)Cl | 19.5 ± 0.6 | -7.1 ± 0.5
[O-]c1c[nH+]sc1Cl -> [O-]c1cn[sH+]c1Cl | 45.1 ± 0.5 | +24.9 ± 0.5
[O-]c1c[nH+]sc1Cl -> Oc1[c-][nH+]sc1Cl | 52.4 ± 0.5 | +10.6 ± 0.5
CC(C)(C)[C@@H](O)[C@@](C)(N)Br -> Br.C=C(N)C(O)C(C)(C)C | 20.8 ± 0.7 | +19.3 ± 0.7
CC(C)(C)[C@@H](O)[C@@](C)(N)Br -> CC(C)C.CC(N)(Br)C=O | 92.9 ± 0.7 | +12.2 ± 0.7
CCCN=N.ClC1(Cl)[C@@H]2N[C@@H]21 -> CCC[N-]NC1[NH+]=CC1(Cl)Cl | 48.6 ± 0.8 | -0.3 ± 2.1
CCCN=N.ClC1(Cl)[C@@H]2N[C@@H]21 -> CCC/N=N\[C@@H]1[C@H](N)C1(Cl)Cl | 50.7 ± 2.2 | -40.9 ± 0.8
CCCN=N.ClC1(Cl)[C@@H]2N[C@@H]21 -> CCC/N=N/Cl.Cl[C@H]1[C@H]2N[C@@H]12 | 62.2 ± 2.2 | +9.1 ± 0.8
CC(C)C1=NCCC1=S -> CC(C)C1=NCC=C1S | 56.8 ± 0.6 | +1.5 ± 0.6
CC(C)C1=NCCC1=S -> C=N/C(=C1\CS1)C(C)C | 62.1 ± 2.1 | +34.8 ± 0.6
CC(C)C1=NCCC1=S -> CC(C)C1=C(S)CC=N1 | 72.5 ± 0.6 | +3.7 ± 0.6
CC(C)C1=NCCC1=S -> CC(C)=C1NCCC1=S | 76.1 ± 0.6 | +7.3 ± 0.6
CC(C)C1=NCCC1=S -> CC(C)[C@@]12N=CC[C@@H]1S2 | 80.8 ± 0.7 | +3.9 ± 0.7
CC(C)C1=NCCC1=S -> C/C=N\C(=C=S)C(C)C | 97.7 ± 0.6 | +28.7 ± 0.6
FC(F)[C@@H]1C[Si@@H]1S -> F/C=C/C[SiH](F)S | 28.2 ± 0.5 | -54.7 ± 0.5
FC(F)[C@@H]1C[Si@@H]1S -> CC([SiH]=S)C(F)F | 37.7 ± 0.5 | -14.8 ± 0.5
FC(F)[C@@H]1C[Si@@H]1S -> FC(F)CC[SiH]=S | 38.8 ± 0.5 | -17.6 ± 0.5
FC(F)[C@@H]1C[Si@@H]1S -> F.F/C=C1/C[SiH]1S | 68.8 ± 0.5 | +27.0 ± 0.5
C[C@](F)(S)S[C@](C)(O)F -> CC(=O)SC(C)(F)S.F | 40.5 ± 0.6 | +1.5 ± 0.6
C[C@](F)(S)S[C@](C)(O)F -> CC(F)=S.CC(O)(F)S | 41.8 ± 0.6 | +12.5 ± 0.6
C[C@](F)(S)S[C@](C)(O)F -> CC(=S)SC(C)(O)F.F | 42.3 ± 0.6 | +6.4 ± 0.6
C[C@](F)(S)S[C@](C)(O)F -> CC(=O)F.CC(F)(S)S | 45.3 ± 0.6 | +3.3 ± 0.6
C[C@](F)(S)S[C@](C)(O)F -> C=C(O)SC(C)(F)S.F | 60.9 ± 0.6 | +18.5 ± 0.6
C[C@](F)(S)S[C@](C)(O)F -> C=C(F)SC(C)(O)F.S | 71.2 ± 2.2 | +21.6 ± 0.6
CCCC1CS1.CS/C(C)=C/F -> CS[C@@H](C)[C@H](F)[C@@H](C)C[C@H]1CS1 | 87.4 ± 0.8 | -23.6 ± 0.8
CCCC1CS1.CS/C(C)=C/F -> CC[C@@H]([C@H](F)[C@@H](C)SC)[C@@H]1CS1 | 91.0 ± 0.8 | -20.7 ± 0.8
C=C=C(C)C1=C2CN2C1 -> C=C=C(C)C(=C)C1=NC1 | 18.1 ± 0.7 | -49.6 ± 0.6
C=C=C(C)C1=C2CN2C1 -> C=C1C(C)=C2CN3CC123 | 18.5 ± 0.6 | -17.4 ± 0.6
COn1nccn1 -> C1=NN=NC1.C=O | 58.6 ± 0.5 | +3.3 ± 0.5
COn1nccn1 -> COn1nc[c-][nH+]1 | 86.8 ± 0.5 | +51.4 ± 0.5
CC1=C(F)C(N)NC1 -> C/C(CN)=C(\F)C=N | 54.3 ± 0.6 | +7.5 ± 0.6
CC1=C(F)C(N)NC1 -> CC1=C(F)C=NC1.N | 55.5 ± 0.6 | +5.7 ± 0.6
CC1=C(F)C(N)NC1 -> Cc1c[nH]cc1F.N | 63.2 ± 0.6 | -4.9 ± 0.6
CC1=C(F)C(N)NC1 -> C/C(=C\F)CNC=N | 66.4 ± 0.6 | +3.4 ± 0.6
CC1=C(F)C(N)NC1 -> CC1=CC(=N)NC1.F | 67.8 ± 0.6 | -9.1 ± 0.6
CC1=C(F)C(N)NC1 -> C/C(=C\F)C/N=C\N | 69.9 ± 0.6 | +5.0 ± 0.6
CC1=C(F)C(N)NC1 -> C[C@@H]1CN[C@H]2N[C@]21F | 82.6 ± 0.6 | +17.4 ± 0.6